Lowest calculated barriers found (gas phase, electronic energies; relative to separate molecules; products apart, ions in contact; closed-shell steps only)

Reactant: O=C/C=C/[N+](=O)[O-].[CH2-][S+](C)C
Product: C=[S+]C.CON([O-])/C=C/C=O
Barrier: 133 ± 9 kJ/mol
Reaction energy: -11 ± 9 kJ/mol

---

Reactant: C=CN(C)N=S.OC1OCCO1
Product: CC(OC1OCCO1)N(C)N=S
Barrier: 194 ± 4 kJ/mol
Reaction energy: -76 ± 4 kJ/mol

Reactant: C=CN(C)N=S.OC1OCCO1
Product: C=CN(C)NSOC1OCCO1
Barrier: 209 ± 4 kJ/mol
Reaction energy: -11 ± 4 kJ/mol

---

Reactant: N=COC[C@H]1C[C@@H]1O
Product: C#N.OC[C@H]1C[C@@H]1O
Barrier: 283 ± 2 kJ/mol
Reaction energy: 60 ± 2 kJ/mol

Reactant: N=COC[C@H]1C[C@@H]1O
Product: N=COCCCC=O
Barrier: 316 ± 2 kJ/mol
Reaction energy: -75 ± 2 kJ/mol

Reactant: N=COC[C@H]1C[C@@H]1O
Product: N=COCC1C=C1.O
Barrier: 358 ± 2 kJ/mol
Reaction energy: 158 ± 2 kJ/mol

Reactant: N=COC[C@H]1C[C@@H]1O
Product: N=COCC1=CC1.O
Barrier: 362 ± 2 kJ/mol
Reaction energy: 155 ± 2 kJ/mol